Lowest calculated barriers found (gas phase, electronic energies; relative to separate molecules; products apart, ions in contact; closed-shell steps only)

From C=C1NOC1=N.ClC1(Br)C=CC1
1. N=C1ON=C1C[C@H]1C[C@](Cl)(Br)C1; Ea = 24.6 ± 0.8 kcal/mol; ΔE -39.5 ± 0.8 kcal/mol  (addition)
2. Cl[C@@]1(Br)C[C@@H]2NC3=C(C[C@@H]21)NO3; Ea = 30.2 ± 0.8 kcal/mol; ΔE -21.6 ± 0.8 kcal/mol  ([4+2] cycloaddition)
3. C=C1NO/C1=N\[C@H]1C[C@@](Cl)(Br)C1; Ea = 43.6 ± 0.9 kcal/mol; ΔE -26.9 ± 0.8 kcal/mol  (addition)

From CCC1NC1=S.N=COC=C=O
1. CCC1=C(S/C(O)=C\OC=N)N1; Ea = 39.8 ± 0.9 kcal/mol; ΔE 8.5 ± 0.8 kcal/mol  (addition)
2. CC[C@@H]1N=C1S[C@@H](C=O)OC=N; Ea = 42.5 ± 0.8 kcal/mol; ΔE -25.7 ± 0.8 kcal/mol  (addition)
3. CC[C@@H]1N[C@@H]1[S-].N=C[O+]=C=C=O; Ea = 51.1 ± 2.2 kcal/mol; ΔE 47.0 ± 2.2 kcal/mol  (hydrogen transfer between molecules)

From C=CC#C/C=C(/C)NC
1. C=CC=C=C/C(C)=N/C; Ea = 43.7 ± 0.7 kcal/mol; ΔE 0.5 ± 0.6 kcal/mol  ([1,5] hydrogen shift)
2. CC=C=C=C/C(C)=N/C; Ea = 47.0 ± 0.8 kcal/mol; ΔE 7.8 ± 0.6 kcal/mol  ([1,7] hydrogen shift)
3. C=CC#CCC(=C)NC; Ea = 74.9 ± 0.6 kcal/mol; ΔE 6.3 ± 0.6 kcal/mol  ([1,3] hydrogen shift)
4. CC=C=C=C=C(C)NC; Ea = 79.8 ± 0.6 kcal/mol; ΔE 20.6 ± 0.7 kcal/mol  ([1,5] hydrogen shift)
5. C=CC1=CC/1=C(\C)NC; Ea = 96.5 ± 2.1 kcal/mol; ΔE 32.9 ± 0.6 kcal/mol

From C=CC(O/C=C/Cl)S(C)=O
1. C/C=C/O/C=C/Cl.C=S=O; Ea = 37.7 ± 0.7 kcal/mol; ΔE 12.0 ± 0.7 kcal/mol
2. [CH2-]/C=C(\O/C=C/Cl)[S+](C)O; Ea = 46.7 ± 0.7 kcal/mol; ΔE 22.7 ± 0.7 kcal/mol  ([1,3] hydrogen shift)
3. C=CC(O/C=C/Cl)[S+]([CH2-])O; Ea = 52.0 ± 0.7 kcal/mol; ΔE 27.0 ± 0.7 kcal/mol  ([1,3] hydrogen shift)
4. C=C=CS(C)=O.O=CCCl; Ea = 55.2 ± 0.7 kcal/mol; ΔE 17.2 ± 0.7 kcal/mol
5. C=CC1OCC(Cl)O[S+]1[CH2-]; Ea = 74.5 ± 0.8 kcal/mol; ΔE 12.3 ± 0.8 kcal/mol

From O=C(F)CN=C1CC1
1. C=NC(=C)CC(=O)F; Ea = 50.0 ± 2.1 kcal/mol; ΔE -19.1 ± 0.6 kcal/mol
2. C=C(C)/N=C\C(=O)F; Ea = 52.1 ± 2.1 kcal/mol; ΔE -17.0 ± 0.6 kcal/mol
3. F.O=C=CN=C1CC1; Ea = 61.6 ± 0.6 kcal/mol; ΔE 30.7 ± 0.6 kcal/mol  (loss of hydrogen fluoride)
4. O/C(F)=C/N=C1CC1; Ea = 74.9 ± 0.6 kcal/mol; ΔE 21.5 ± 0.6 kcal/mol  ([1,3] hydrogen shift)

From CNC1CN(F)SC(OC)=N1
1. CNC1C=NSC(OC)=N1.F; Ea = 38.5 ± 0.8 kcal/mol; ΔE -36.6 ± 0.8 kcal/mol  (loss of hydrogen fluoride)
2. C=NS/C(=N\[C]NC)OC.F; Ea = 45.9 ± 0.8 kcal/mol; ΔE 9.0 ± 0.8 kcal/mol  (loss of hydrogen fluoride)
3. C=N.COC1N=CCN(F)S1; Ea = 58.3 ± 0.8 kcal/mol; ΔE 35.8 ± 0.8 kcal/mol
4. C/N=C/CN(F)SC(=N)OC; Ea = 65.0 ± 0.8 kcal/mol; ΔE 11.8 ± 0.8 kcal/mol

From C=C(N)O/C(=C\N)CC
1. CC(N)=O.CC=C=CN; Ea = 52.1 ± 0.6 kcal/mol; ΔE 7.4 ± 0.6 kcal/mol
2. C=C=N.CCC(=O)CN; Ea = 52.2 ± 0.6 kcal/mol; ΔE 15.8 ± 0.6 kcal/mol
3. CC/C(=C/N)OC(C)=N; Ea = 58.1 ± 0.6 kcal/mol; ΔE -10.9 ± 0.6 kcal/mol  ([1,3] hydrogen shift)
4. C#CN.CCC(=O)CN; Ea = 63.3 ± 0.6 kcal/mol; ΔE 29.9 ± 0.6 kcal/mol

From CC[C@@]1(C)CCN(C)[C@@H]1O
1. C/C=C(/C)C(O)N(C)CC; Ea = 95.1 ± 2.2 kcal/mol; ΔE 19.2 ± 0.7 kcal/mol
2. CC[C@@H]1N(C)CC[C@@]1(C)O; Ea = 97.5 ± 0.7 kcal/mol; ΔE 2.5 ± 0.7 kcal/mol
3. C=C(CC)C(O)N(C)CC; Ea = 107.7 ± 0.7 kcal/mol; ΔE 19.4 ± 0.7 kcal/mol